Calculated reactions, lowest barriers found (electronic energies, gas phase; reactants and products apart; closed-shell steps only; from a machine-learned potential, ±0.6 kcal/mol)

# C[C@@H](N)[SiH2][C@H](C)N(C)C

| product | reaction energy (kcal/mol) | barrier (kcal/mol) |
|---|---|---|
| C=C[SiH2]C(C)N.CNC | 17 | 66 |
| C=C[SiH2]C(C)N(C)C.N | 13 | 70 |
| CC[Si@@H](N)[C@H](C)N(C)C | -32 | 70 |
| C[C@H](N(C)C)[Si@H]1N[C@@H]1C.[H][H] | 32 | 74 |

---

# COC/C=C(\[O-])CS(C)=O

| product | reaction energy (kcal/mol) | barrier (kcal/mol) |
|---|---|---|
| COC/C=C(\[O-])[CH-][S+](C)O | 36 | 62 |

---

# CC1=C(OCCl)CC=C1Br

| product | reaction energy (kcal/mol) | barrier (kcal/mol) |
|---|---|---|
| CC1=C(Br)C=CC1OCCl | 4 | 34 |
| CC1=C(Br)CC=C1OCCl | -2 | 35 |
| C=C=C(C/C=C/Br)OCCl | 39 | 124 |

---

# C=NCC(C)(Cl)C(=S)Br

| product | reaction energy (kcal/mol) | barrier (kcal/mol) |
|---|---|---|
| C=NCS/C(Br)=C(\C)Cl | 4 | 26 |
| C=NCC(=C)C(=S)Br.Cl | 17 | 57 |
| C=C(Cl)C(=S)Br.C=NC | 27 | 57 |
| C=N/C=C(/C)C(=S)Br.Cl | 14 | 58 |

---

# CNC#COC.O/C=C(\O)S

| product | reaction energy (kcal/mol) | barrier (kcal/mol) |
|---|---|---|
| CN/C(=C\OC)C(O)(S)C=O | -58 | 14 |
| COC1=[C-][NH+](C)C(O)C1(O)S | -21 | 21 |

---

# CC(CN)CC(F)F

| product | reaction energy (kcal/mol) | barrier (kcal/mol) |
|---|---|---|
| CC(/C=C\F)CN.F | 22 | 68 |
| CC(/C=C/F)CN.F | 22 | 69 |
| C[C@@H]1CN[C@@H](F)C1.F | 1 | 71 |
| C=C(C)CC(F)F.N | 13 | 75 |
| C[C@@H](CN)[C@H](F)CF | 9 | 95 |
| C=N.CCCC(F)F | 22 | 110 |
| CC(N)CCC(F)F | -1 | 114 |